Loss of hydrogen: 12 computed examples (electronic energies, gas phase; products apart; closed-shell steps only)

(barrier, reaction energy; kcal/mol)
CC/C(=C(\C)[SiH3])C(N)O>>CCC1=C(C)[SiH2]OC1N.[H][H]  35.0 ± 0.6  -16.9 ± 0.6
CCC(BCO)=C(C)C>>CCC(B1CO1)=C(C)C.[H][H]  40.0 ± 0.6  +5.5 ± 0.6
C/C=[NH+]/[BH2-]O>>C/C=N/BO.[H][H]  44.9 ± 0.4  +2.7 ± 0.3
CC(C)C1BONP(N)C1>>CC(C)C1CP23=[NH+][B-]12ON3.[H][H]  56.3 ± 0.7  +32.9 ± 0.7
CC1NCON1C>>C=NC(C)NC=O.[H][H]  57.5 ± 0.5  -16.2 ± 0.5
C=C=C(S)OC>>C#CC(=S)OC.[H][H]  57.8 ± 0.5  +21.7 ± 0.4
C[SiH](C)OC1(C)NNOCO1>>CC12NN(OCO1)[Si](C)(C)O2.[H][H]  58.8 ± 0.8  +8.0 ± 0.8
C[C@@]1(N)CNOCC[C@H]1Cl>>C[C@@](N)(C=N)[C@H](Cl)CC=O.[H][H]  62.0 ± 0.7  -0.7 ± 0.7
ClC1COCC=N1>>ClC1=NC=COC1.[H][H]  64.1 ± 0.5  +30.0 ± 0.5
CC1(N)CC[SiH2]CC1>>N[C@]12CC[Si@H](CC1)C2.[H][H]  84.4 ± 0.6  +22.7 ± 0.6
CC1=C(N)C(F)N1>>CC1=C(N)C(F)=N1.[H][H]  87.5 ± 0.5  +58.4 ± 0.5
BrC1=NOCN1>>Brc1ncon1.[H][H]  89.2 ± 0.5  +5.9 ± 0.4